Calculated relative energies of isomers, kJ/mol (gas phase, no zero-point energy; best shapes found; machine-learned potential, ±2 kJ/mol)

isomer,energy
CN[C@@]1(C)C[C@@H]1C(=N)Br,0
CNC(C)CC(Br)=C=N,46
CNC1(C)C/C1=C(/N)Br,82

---

isomer,energy
CC1=NCC(F)=C1N,0
CC1=C(N)C(F)C=N1,30
C=C1NCC(F)=C1N,31